Calculated reaction path (electronic energies, gas phase; ±0.6 kcal/mol)

C#CC1(CC=N)CCS1 → C=CNC=C=C1CCS1 ([3,3] sigmatropic shift)

18
reactant, positions in Å
C 2.217 -1.253 0.686
C 1.326 -0.497 0.390
C 0.228 0.388 0.023
C -0.267 0.101 -1.393
C -0.790 -1.301 -1.528
N -0.402 -2.187 -2.353
C -0.851 0.473 1.133
C -0.251 1.687 1.846
S 0.670 2.163 0.333
H 3.005 -1.916 0.944
H 0.543 0.264 -2.105
H -1.066 0.813 -1.614
H -1.589 -1.584 -0.841
H 0.349 -1.817 -2.936
H -1.807 0.735 0.681
H -0.963 -0.430 1.732
H -0.950 2.442 2.192
H 0.439 1.417 2.642

18
transition state, 43.6 kcal/mol above the reactant
C 1.415 -1.798 -0.208
C 1.228 -0.650 0.349
C 0.270 0.362 0.168
C -0.623 0.014 -1.424
C -0.610 -1.391 -1.476
N 0.586 -2.009 -1.620
C -0.728 0.631 1.311
C -0.103 1.969 1.735
S 0.768 2.123 0.130
H 2.013 -2.660 0.014
H 0.066 0.516 -2.098
H -1.569 0.533 -1.324
H -1.373 -1.958 -0.953
H 1.166 -1.463 -2.250
H -1.728 0.784 0.911
H -0.754 -0.142 2.077
H -0.795 2.779 1.945
H 0.615 1.860 2.543

18
product, -0.4 kcal/mol relative to the reactant
C 1.178 -1.204 -0.803
C 0.894 -0.441 0.233
C 0.651 0.337 1.245
C -1.286 -0.412 -3.425
C -0.612 -0.434 -2.271
N 0.472 -1.244 -1.996
C -0.199 0.203 2.497
C 0.063 1.632 3.017
S 1.211 1.992 1.632
H 2.018 -1.885 -0.770
H -1.021 -1.046 -4.261
H -2.122 0.258 -3.540
H -0.888 0.207 -1.445
H 0.804 -1.860 -2.715
H -1.245 -0.005 2.283
H 0.181 -0.568 3.165
H -0.807 2.282 3.002
H 0.550 1.685 3.986

Bond lengths, start to saddle to product (Å; atoms in order): C3–C4 1.53, 1.86, 5.11; C1–N6 4.12, 1.65, 1.39